Calculated reaction path (gas phase, electronic energies; machine-learned potential, ±3 kJ/mol)

C/C(O)=C\C1CN1C → C=NC/C=C/C(C)O

19
reactant, positions in Å
C -0.5 0.1 -2.3
C -0.5 -1.0 -1.2
O -1.4 -2.0 -1.5
C 0.1 -0.9 -0.0
C 1.1 0.1 0.3
C 1.6 0.2 1.7
N 0.7 1.3 1.2
C -0.6 1.3 1.7
H -1.5 0.5 -2.4
H -0.1 -0.3 -3.2
H 0.2 0.9 -2.0
H -1.8 -1.9 -2.3
H -0.0 -1.8 0.6
H 1.8 0.4 -0.5
H 1.1 -0.4 2.4
H 2.6 0.5 1.9
H -1.3 1.7 0.9
H -0.7 1.9 2.6
H -1.0 0.3 1.9

19
transition state, 190 kJ/mol above the reactant
C -0.5 0.5 -2.0
C -0.7 -0.6 -0.9
O -1.8 -1.4 -1.1
C 0.4 -1.1 -0.1
C 1.5 -0.3 0.1
C 1.7 0.1 1.6
N 0.7 1.2 1.3
C -0.6 0.9 1.4
H -1.4 0.9 -2.2
H -0.0 0.0 -2.8
H 0.2 1.3 -1.6
H -2.4 -1.0 -1.6
H 0.1 -1.8 0.6
H 1.9 0.3 -0.6
H 1.3 -0.7 2.3
H 2.6 0.4 1.8
H -0.9 0.3 0.2
H -1.2 1.8 1.4
H -0.9 0.1 2.0

19
product, -40 kJ/mol relative to the reactant
C -0.4 0.2 -2.6
C -1.1 -0.6 -1.5
O -1.2 -2.0 -1.9
C -0.4 -0.6 -0.2
C 0.6 0.1 0.2
C 1.2 0.1 1.6
N 1.2 1.4 2.2
C 0.6 1.5 3.3
H -0.9 0.1 -3.5
H 0.6 -0.2 -2.7
H -0.3 1.2 -2.3
H -1.7 -2.0 -2.7
H -0.8 -1.4 0.5
H 1.0 0.9 -0.5
H 0.7 -0.6 2.2
H 2.3 -0.2 1.5
H -2.1 -0.2 -1.3
H 0.5 2.5 3.8
H 0.1 0.7 3.8

Bond lengths, start to saddle to product (Å; atoms in order): C5-N7 1.48, 2.08, 2.42; C8-H17 1.09, 1.39, 5.63; C2-H17 3.46, 1.44, 1.10


CC1(C#CC#N)OCP1 → C=O.CC(=P)C#CC#N (retro-[2+2] cycloaddition)

15
reactant, positions in Å
C -1.0 0.1 -1.5
C -0.4 -0.0 -0.2
C 1.1 -0.1 -0.3
C 2.3 -0.2 -0.4
C 3.7 -0.3 -0.6
N 4.8 -0.4 -0.7
O -0.7 1.1 0.6
C -0.8 0.4 1.9
P -1.0 -1.3 1.1
H -0.7 0.9 -2.1
H -2.1 0.1 -1.4
H -0.8 -0.8 -2.1
H 0.0 0.5 2.5
H -1.7 0.8 2.4
H -2.3 -1.1 0.7

15
transition state, 213 kJ/mol above the reactant
C -1.0 -0.1 -1.7
C -0.3 -0.4 -0.5
C 1.1 -0.2 -0.4
C 2.3 -0.1 -0.2
C 3.6 0.1 -0.0
N 4.8 0.3 0.1
O -1.2 1.3 0.8
C -0.8 0.5 1.8
P -1.1 -1.3 0.9
H -0.4 0.5 -2.4
H -2.0 0.4 -1.5
H -1.3 -1.1 -2.2
H 0.3 0.4 1.9
H -1.3 0.6 2.8
H -2.4 -1.1 0.5

15
product, +25 kJ/mol relative to the reactant
C -1.4 -0.2 -1.6
C -0.7 -1.1 -0.5
C 0.7 -0.8 -0.4
C 1.9 -0.6 -0.2
C 3.3 -0.4 -0.0
N 4.4 -0.2 0.1
O -0.5 1.9 0.9
C 0.2 1.8 1.9
P -1.4 -2.2 0.5
H -1.3 0.8 -1.3
H -2.4 -0.5 -1.6
H -0.9 -0.4 -2.5
H 1.2 1.5 1.8
H -0.2 2.1 2.9
H -2.7 -2.1 0.0

Changing bonds at start, saddle and product (Å; atoms numbered as listed): C2-O7 1.44, 2.30, 3.27; C8-P9 1.87, 1.97, 4.49